Isomers by computed energy, kcal/mol (gas phase, no zero-point energy; best shapes found; from a machine-learned potential, ±0.6 kcal/mol)

C[C@@H](C(F)=S)[C@H](C)Cl < CC(C)C(Cl)C(F)=S < CC(C)C(F)(Cl)C=S < CC(C)/C(Cl)=C(/F)S < C[C@H]1C[C@](F)(S)[C@H]1Cl
0, 4, 9, 11, 12

CC1=CCC(C)(Br)C1=O < CC1=C(O)C(C)(Br)C=C1 < C[C@]12CC[C@](Br)(C1)C2=O < C=CC(C)C(=O)C(=C)Br
0, 14, 19, 30

CC(=O)/C=C\CB(O)O < CC(=O)C/C=C\B(O)O < C/C(O)=C/C=C\B(O)O < C=C1CCC(O)B(O)O1 < C[C@H]1C=C[C@@H](O)B(O)O1
0, 6, 11, 14, 15

O=C1NCC(=S)ON1 < OC1=NOC(=S)CN1 < OC1=NOC(S)=CN1 < C=C1ON=C(O)NS1
0, 10, 20, 33